Loss of hydrogen: 6 computed examples (electronic energies, gas phase; products apart; closed-shell steps only; ±2 kJ/mol)

reaction energy in kJ/mol
- CC/C(C[SiH3])=C(\C)N → CCC1=C(C)N[SiH2]C1.[H][H]: -7
- OCSC[SiH3] → C1O[SiH2]CS1.[H][H]: -49
- CC1(F)CNNC1 → CC1(F)[CH-][NH+]=NC1.[H][H]: 169
- NCCN/C=C\F → N=CCN/C=C\F.[H][H]: 132
- C=C(C[SiH2]C)NN → C=C1C[SiH](C)NN1.[H][H]: 21
- C[SiH2]C(C)CSC → C[C@@H]1CSC[Si@H]1C.[H][H]: 37